Loss of ammonia: 15 computed examples (electronic energies, gas phase; products apart; closed-shell steps only)

(barrier, reaction energy; kcal/mol)
- NN/C(F)=C\S → N.N=C(F)C=S: 33.0 ± 0.5, -14.1 ± 0.4
- N[C@H](O)[C@H](N)[SiH3] → N.NC([SiH3])C=O: 39.6 ± 0.4, 11.2 ± 0.4
- NC(O)(P)C/N=N\CO → N.O=C(P)C/N=N\CO: 45.5 ± 0.7, 10.6 ± 0.6
- CC(N)(CCl)/N=C(/N)O → CC(N)(CCl)N=C=O.N: 50.6 ± 0.6, 12.7 ± 0.6
- C=C=C1BN(S)C(C)(N)N1 → C=C=C1BN(S)C(C)=N1.N: 53.4 ± 0.7, 6.9 ± 0.7
- CC(N)C(=O)CO → C=CC(=O)CO.N: 67.4 ± 0.5, 15.8 ± 0.5
- COC(Br)CCN → C=CC(Br)OC.N: 70.1 ± 0.5, 17.1 ± 0.5
- C=C=NS/C(C)=C/C(C)N → C=C=NS/C(C)=C/C=C.N: 72.6 ± 0.7, 12.4 ± 0.7
- CC[C@H](CCN)[C@@H](C)Br → C=C[C@@H](CC)[C@@H](C)Br.N: 73.2 ± 0.7, 15.0 ± 0.6
- CC1(N)CCC(Cl)=NC1 → CC1=CCC(Cl)=NC1.N: 73.5 ± 0.6, 13.7 ± 0.6
- C=C(C(C)N)C(C)(C)N → C=CC(=C)C(C)(C)N.N: 73.7 ± 0.6, 14.2 ± 0.6
- NC[C@H]1CO[C@H](OS(=O)(=O)O)C1 → C=C1COC(OS(=O)(=O)O)C1.N: 74.3 ± 0.8, 17.7 ± 0.8
- CC(C(N)=O)N(C)N → C=NC(C)C(N)=O.N: 75.4 ± 0.6, -9.9 ± 0.6
- CCC(C)(N)COC → C/C=C(/C)COC.N: 75.9 ± 0.6, 16.6 ± 0.6
- NC(=O)CCC(Br)C1CC1 → N.O=C=CCC(Br)C1CC1: 78.1 ± 0.7, 40.1 ± 0.7